Computed barriers and reaction energies (electronic energies, gas phase; products apart; from a machine-learned potential)

C[C:2]1(C#[CH:1])C/[C:3]1=N/[NH2:4]>>C[C:2](=C=[CH2:1])C[C:3]#[N+][NH-:4]
broken C2–C3, N4–H5; formed C1–H5
ΔE 0 ± 2 kJ/mol   barrier 182 ± 2 kJ/mol

* * *

CCC(C)[C:1]1([O:2]C)C(C)=C1[CH3:3]>>CCC(C)[C:1]1=C(C)C1=[CH2:3].C[OH:2]
broken C1–O2, C3–H4; formed O2–H4
ΔE 93 ± 2 kJ/mol   barrier 229 ± 2 kJ/mol

CCC(C)[C:1]1(OC)C(C)=[C:2]1[CH3:3]>>CC[C@@H](C)[C@H:1](OC)C(C)=[C:2]=[CH2:3]
broken C1–C2, C3–H4; formed C1–H4
ΔE -37 ± 2 kJ/mol   barrier 249 ± 9 kJ/mol

CC[CH:1]([CH3:2])[C:3]1(OC)C(C)=[C:4]1C>>CC[CH:1]=[CH2:2].CO[C:3]1=C(C)[CH:4]1C
broken C1–C3, C2–H5; formed C4–H5
ΔE 136 ± 2 kJ/mol   barrier 270 ± 2 kJ/mol